Calculated reaction energies (gas phase, electronic energies; products apart, ions in contact; machine-learned potential)

**C#CC(C=C)OC(C)=N**

| product | reaction energy (kcal/mol) |
|---|---|
| C#C/C=C/CNC(C)=O | -21.4 ± 0.6 |
| C#C/C=C\CNC(C)=O | -22.1 ± 0.6 |
| C=CC=C=CNC(C)=O | -24.4 ± 0.6 |
| CC(=N)OC1=CCC=C1 | -36.5 ± 0.6 |
| C#C.C=C=COC(C)=N | 38.9 ± 0.6 |
| C#CC(O)C=C.C=C=N | 37.5 ± 0.6 |
| C#C[C@@H]1OC(C)=N[C@H]1C | -19.6 ± 0.6 |
| C=CC1OC(C)=NC1=C | -36.6 ± 0.6 |

**C[Si](C)(C)CC#[NH+]**

| product | reaction energy (kcal/mol) |
|---|---|
| C=C=[NH+][Si](C)(C)C | -3.4 ± 0.5 |
| C.C[Si](C)=CC#[NH+] | 26.5 ± 0.5 |
| CC[Si](C)(C)C#[NH+] | -0.2 ± 0.5 |
| C[Si](C)(C)C=C=[NH2+] | 8.3 ± 0.5 |

**C=NOC(S)(ON)C(C)=S**

| product | reaction energy (kcal/mol) |
|---|---|
| C=[NH+][O-].CC(=S)C(=S)ON | 15.2 ± 0.7 |
| C/C(SCN=O)=C(\S)ON | 10.3 ± 0.7 |
| C=C1SCNOC1(S)ON | -3.9 ± 0.7 |
| C=NO.CC(=S)C(=S)ON | 4.3 ± 0.7 |
| CC(=S)C(=S)ON.CN=O | 17.2 ± 0.7 |
| C=NOC(=S)C(C)=S.NO | 10.1 ± 0.7 |

**CC1(C(=O)O)CC1=O**

| product | reaction energy (kcal/mol) |
|---|---|
| CC1=C(O)OCC1=O | -17.8 ± 0.3 |
| CC(C=C=O)C(=O)O | -16.4 ± 0.3 |
| C=C(C)C(=O)C(=O)O | -19.1 ± 0.3 |

**C=CC(OC(C)=N)c1ccccc1**

| product | reaction energy (kcal/mol) |
|---|---|
| CC(=O)NC/C=C/c1ccccc1 | -18.7 ± 0.9 |
| C=CC(O)c1ccccc1.CC#N | 10.6 ± 0.9 |
| C.C=CC(OC#N)c1ccccc1 | 25.1 ± 0.9 |

**C=CC(OC(C)=N)C(=O)OC**

| product | reaction energy (kcal/mol) |
|---|---|
| C=C/C(OC(C)=[NH2+])=C(/[O-])OC | 32.3 ± 0.8 |
| COC(=O)/C=C/CNC(C)=O | -18.5 ± 0.8 |
| C=C[C@@H]1OC(=C)N[C@@]1(O)OC | 19.2 ± 0.8 |
| C=CC(O)C(=O)OC.CC#N | 8.1 ± 0.8 |
| C=C=N.C=CC(O)C(=O)OC | 36.0 ± 0.8 |
| C.C=CC(OC#N)C(=O)OC | 28.9 ± 0.8 |
| CC(=N)OC1CCCOC1=O | -16.0 ± 0.8 |